Computed reactions, easiest found (electronic energies, gas phase; reactants and products apart)

# C=CC(=C)C.N#CCCc1ccccc1

| product | reaction energy (kJ/mol) | barrier (kJ/mol) | kind |
|---|---|---|---|
| C=CC(C)CN=C=CCc1ccccc1 | 55 ± 4 | 210 ± 5 | addition |


# C#CCCNC

| product | reaction energy (kJ/mol) | barrier (kJ/mol) | kind |
|---|---|---|---|
| C=C=C.C=NC | 83 ± 2 | 208 ± 2 |  |
| C=C=CCNC | 1 ± 2 | 274 ± 2 | [1,3] shift of a group |


# CC[C@@]1(F)SN[C@@H](C)N=C1F

| product | reaction energy (kJ/mol) | barrier (kJ/mol) | kind |
|---|---|---|---|
| C/C=C1\SNC(C)N=C1F.F | 30 ± 3 | 228 ± 3 | loss of hydrogen fluoride |
| C/C=N/C(F)=C(\F)CC.N=S | 256 ± 9 | 251 ± 3 | retro-[4+2] cycloaddition |
| CCC(F)(S)/C(F)=N\C(C)=N | 7 ± 3 | 310 ± 9 |  |


# CCC#CC(N)(O)CO

| product | reaction energy (kJ/mol) | barrier (kJ/mol) | kind |
|---|---|---|---|
| CCC#CC(=N)CO.O | 36 ± 3 | 229 ± 3 | loss of water |
| CC=C=[C-]C([NH3+])(O)CO | 199 ± 3 | 235 ± 3 | [1,5] hydrogen shift |
| C#CCC.N=C(O)CO | 50 ± 3 | 307 ± 3 |  |
| CC/C=C1/OC1(N)CO | 15 ± 3 | 308 ± 3 |  |
| CCC1=CC(N)(O)CO1 | -107 ± 3 | 338 ± 3 |  |
| CC/C=C1/OCC1(N)O | -15 ± 3 | 351 ± 3 |  |


# F.N#CCB(O)O

| product | reaction energy (kJ/mol) | barrier (kJ/mol) | kind |
|---|---|---|---|
| CC#N.OB(O)F | -122 ± 2 | 170 ± 2 |  |
| N=C(F)CB(O)O | 1 ± 2 | 173 ± 2 | addition |


# C/C=C/C(N)(O)C(=O)S

| product | reaction energy (kJ/mol) | barrier (kJ/mol) | kind |
|---|---|---|---|
| C/C=C/C(N)(O)C(O)=S | 17 ± 3 | 158 ± 3 | [1,3] hydrogen shift |
| C/C=C/C(=O)C(=O)S.N | 37 ± 3 | 172 ± 3 | loss of ammonia |
| C/C=C/C(=N)C(=O)S.O | 52 ± 3 | 248 ± 3 | loss of water |
| C#CC.N/C(O)=C(\O)S | 213 ± 3 | 322 ± 3 |  |


# CCC(N)NS

| product | reaction energy (kJ/mol) | barrier (kJ/mol) | kind |
|---|---|---|---|
| CC/C=N/S.N | 44 ± 2 | 213 ± 2 | loss of ammonia |
| CC/C=N\S.N | 46 ± 2 | 227 ± 2 | loss of ammonia |
| CCC=N.NS | 72 ± 2 | 257 ± 2 |  |
| C/C=C\N.NS | 80 ± 2 | 268 ± 2 |  |
| CCC(=N)N.S | -25 ± 2 | 283 ± 9 | loss of hydrogen sulfide |
| C/C=C/NS.N | 71 ± 2 | 313 ± 2 | loss of ammonia |


# N#CC[SiH3].c1cc[nH]c1

| product | reaction energy (kJ/mol) | barrier (kJ/mol) | kind |
|---|---|---|---|
| N#CC[SiH2]C1C=CCN1 | -2 ± 3 | 166 ± 3 | addition |
| N=C(C[SiH3])C1C=CN=C1 | 47 ± 3 | 199 ± 3 | addition |
| N=C(C[SiH3])C1C=CC=N1 | 35 ± 3 | 217 ± 3 | addition |
| N=C(C[SiH3])n1cccc1 | -33 ± 3 | 250 ± 3 | addition |
| [SiH3]C/C=N/C1C=CN=C1 | 89 ± 3 | 287 ± 3 | addition |